Dissociation: 6 computed examples (gas phase, no zero-point energy; products in contact; machine-learned potential)

barrier, reaction energy in kcal/mol
- O=C(O)C(Br)C[O-] → C=O.[O-]/C(O)=C\Br: 10.7 ± 0.5, 8.2 ± 0.5
- CC(=O)N=C=NCN → C/C([O-])=N/C#N.C=[NH2+]: 26.3 ± 0.6, 14.4 ± 0.6
- C#CN(OOC)C(C)Br → C#C[N+](=O)C(C)Br.C[O-]: 14.4 ± 2.1, -1.6 ± 0.6
- CC/C(=C\F)ONS → CC/C([O-])=C\F.N=[SH+]: 16.5 ± 2.1, 10.3 ± 2.1
- CC(=O)C(Br)C[O-] → C/C([O-])=C\Br.C=O: 13.1 ± 0.5, 10.4 ± 0.5
- C[C@@H](N=O)[C@](O)(Br)/C(N)=C/N → CC(N=O)/C(O)=C(\N)C=[NH2+].[Br-]: 15.1 ± 0.8, 0.0 ± 0.8